Computed reactions, easiest found (electronic energies, gas phase; relative to separate molecules; products apart, ions in contact; from a machine-learned potential)

Start: C=CO.OB(O)C1CN1
- C[C@@H](O)OB(O)[C@H]1CN1: barrier 205 ± 3 kJ/mol   ΔE -74 ± 3 kJ/mol
- C[C@@H](O)OB(O)[C@@H]1CN1: barrier 213 ± 3 kJ/mol   ΔE -75 ± 3 kJ/mol
- OCCN1CC1B(O)O: barrier 303 ± 3 kJ/mol   ΔE -58 ± 3 kJ/mol
Start: C=CN(C)C.FC(F)(F)OC1CN1
- C1=NC1.CC(OC(F)(F)F)N(C)C: barrier 140 ± 4 kJ/mol   ΔE +22 ± 4 kJ/mol
- C=C[N+](C)(C)CC=N.[O-]C(F)(F)F: barrier 211 ± 4 kJ/mol   ΔE -30 ± 4 kJ/mol
- C[C@@H](N(C)C)[C@@]1(OC(F)(F)F)CN1: barrier 233 ± 4 kJ/mol   ΔE -88 ± 4 kJ/mol
- CN(C)/C=C/C(CN)OC(F)(F)F: barrier 328 ± 10 kJ/mol   ΔE -158 ± 4 kJ/mol
- CN(C)CCN1CC1OC(F)(F)F: barrier 329 ± 4 kJ/mol   ΔE -60 ± 4 kJ/mol
Start: C[C@@H]1C[C@@](C)(ON)/C1=C(\F)Br
- CC1=C([C@](F)(Br)[NH2+][O-])[C@H](C)C1: barrier 137 ± 3 kJ/mol   ΔE +66 ± 3 kJ/mol
- CC1=C([C@H](F)Br)[C@H](C)C1.N=O: barrier 200 ± 3 kJ/mol   ΔE +102 ± 3 kJ/mol
Start: C#N.CC1CN1
- CC1CN1C=N: barrier 213 ± 2 kJ/mol   ΔE -52 ± 2 kJ/mol
- N=CCC1CN1: barrier 393 ± 2 kJ/mol   ΔE -34 ± 2 kJ/mol